Calculated relative energies of isomers, eV (gas phase, no zero-point energy; best shapes found; ±0.03 eV)

CCC(O)/C=C/C#N  0.00
CCC(O)/C=C\C#N  0.03
CC[C@H]1O[C@@H]1C=C=N  1.57
CCC(O)C=C=C=N  1.68

C/C(F)=C(/C(F)=S)N(C)N  0.00
C/C(F)=C(\C(F)=S)N(C)N  0.03
C=C(F)C(C(F)=S)N(C)N  0.20
CN(N)C1=C(F)CC1(F)S  0.39
C=C(F)/C(=C(/F)S)N(C)N  0.50